Calculated reactions, lowest barriers found (gas phase, electronic energies; relative to separate molecules; products apart, ions in contact; closed-shell steps only)

**CN(C)/C=N/S.FC1(Cl)CO1**

| product | reaction energy (kcal/mol) | barrier (kcal/mol) | kind |
|---|---|---|---|
| C/[O+]=C(/F)Cl.CN(C)/C=N/[S-] | 28.3 ± 2.1 | 62.0 ± 0.8 |  |

**CCO/C(C)=C(\N)S**

| product | reaction energy (kcal/mol) | barrier (kcal/mol) | kind |
|---|---|---|---|
| CCO/C(C)=C(\[NH3+])[S-] | 17.7 ± 0.6 | 32.9 ± 0.6 | [1,3] hydrogen shift |
| CCO/C(C)=C(\[NH-])[SH2+] | 69.0 ± 0.6 | 73.2 ± 0.6 | [1,3] hydrogen shift |

**C=C(C)C(C)=O.[CH2-][S+](C)C**

| product | reaction energy (kcal/mol) | barrier (kcal/mol) | kind |
|---|---|---|---|
| CC(=O)C1(C)CC1.CSC | -46.9 ± 0.7 | 18.1 ± 0.7 |  |
| C=[O+][C-](C)C(=C)C.CSC | 15.3 ± 2.1 | 45.5 ± 2.1 | substitution at carbon |
| [CH2-][S+](C)CC/C(C)=C(/C)O | -10.0 ± 0.7 | 56.3 ± 0.7 | addition |

**NN1C=CCCC1**

| product | reaction energy (kcal/mol) | barrier (kcal/mol) | kind |
|---|---|---|---|
| C=C.C=C/C=N/N | 31.6 ± 0.5 | 57.0 ± 0.5 | retro-[4+2] cycloaddition |
| C=CCC/C=N/N | 9.9 ± 0.5 | 77.1 ± 0.5 |  |